Computed reactant, transition state and product (electronic energies, gas phase; ±2 kJ/mol)

C[S-].O=CC1=CCC1 → CSC1CC/C1=C/[O-] (addition)

17
reactant, positions in Å
C 0.466 0.130 -0.470
C 1.513 0.723 0.151
C 1.335 -0.053 1.443
C 0.163 -0.773 0.699
C 2.449 1.770 -0.217
O 2.583 2.255 -1.325
H -0.027 0.274 -1.418
H 1.005 0.541 2.296
H 2.167 -0.692 1.745
H -0.832 -0.609 1.107
H 0.336 -1.834 0.514
H 3.092 2.124 0.616
C -2.783 -0.837 -1.079
S -2.734 0.831 -0.346
H -3.135 -0.811 -2.114
H -1.793 -1.312 -1.089
H -3.449 -1.503 -0.523

17
transition state, 5 kJ/mol above the reactant
C 0.491 0.030 -0.722
C 1.442 0.753 -0.052
C 1.412 -0.152 1.168
C 0.494 -1.078 0.308
C 2.161 1.962 -0.318
O 2.130 2.627 -1.349
H 0.084 0.095 -1.717
H 0.876 0.269 2.021
H 2.356 -0.587 1.501
H -0.468 -1.335 0.741
H 1.014 -1.977 -0.034
H 2.819 2.290 0.515
C -2.951 -0.640 -0.441
S -2.042 0.896 -0.082
H -3.078 -0.794 -1.516
H -2.436 -1.521 -0.041
H -3.946 -0.615 0.009

17
product, -44 kJ/mol relative to the reactant
C 0.024 0.094 -0.429
C 1.129 0.884 0.192
C 1.303 -0.097 1.339
C 0.384 -1.064 0.540
C 1.937 1.874 -0.319
O 1.821 2.517 -1.400
H 0.075 -0.110 -1.502
H 0.855 0.201 2.295
H 2.310 -0.475 1.540
H -0.447 -1.520 1.082
H 0.959 -1.840 0.031
H 2.813 2.097 0.339
C -2.631 -0.573 -0.796
S -1.651 0.782 -0.115
H -2.438 -0.691 -1.863
H -2.401 -1.510 -0.288
H -3.686 -0.345 -0.653

Bond lengths, start to saddle to product (Å; atoms in order): C1-S14 3.28, 2.75, 1.84